Computed reactions, easiest found (gas phase, no zero-point energy; products apart, ions in contact; ±0.6 kcal/mol)

Start: CC([O-])(O)CCc1ccccc1
→ CC(O)(O)C[CH-]c1ccccc1: Ea = 23 kcal/mol; energy change 13 kcal/mol
→ CC(=O)[O-].CCc1ccccc1: Ea = 37 kcal/mol; energy change -26 kcal/mol
→ [CH2-]C(O)(O)CCc1ccccc1: Ea = 48 kcal/mol; energy change 31 kcal/mol

Start: C/C=C(\C)C(N)(CO)N=O
→ C/C=C(C)/C(N)=N/O.C=O: Ea = 23 kcal/mol; energy change -6 kcal/mol
→ C/C=C(\C)C(N)N=O.C=O: Ea = 89 kcal/mol; energy change 23 kcal/mol

Start: CCOC(C)(O)PO
→ CC(=O)PO.CCO: Ea = 45 kcal/mol; energy change 8 kcal/mol
→ C/C(O)=P/O.CCO: Ea = 50 kcal/mol; energy change 12 kcal/mol
→ C.CCOC(=O)PO: Ea = 81 kcal/mol; energy change -6 kcal/mol

Start: CC(N)C(=O)O/C=C\Cl
→ CC(N/C=C\Cl)C(=O)O: Ea = 44 kcal/mol; energy change -9 kcal/mol
→ CC(N)=C=O.O=CCCl: Ea = 72 kcal/mol; energy change 35 kcal/mol
→ CC(N)=C=O.O/C=C\Cl: Ea = 75 kcal/mol; energy change 39 kcal/mol
→ C/C(N)=C(\O)O/C=C\Cl: Ea = 80 kcal/mol; energy change 24 kcal/mol